[1,4] shift of a group: 7 computed examples (gas phase, electronic energies; closed-shell steps only; from a machine-learned potential, ±0.6 kcal/mol)

barrier, reaction energy in kcal/mol
COCC[SH+]C(C)=O>>CC(=O)[O+](C)CCS  7.4  5.3
C=C1N=CC(F)=C2C(=S)N12>>FC1=[C-][N+]2=C(CC2=S)N=C1  26.8  -19.5
BC[C@@H](C)[C@H]1CN1>>CC1C=[NH+]C[BH2-]C1  33.7  -11.1
NOC(O)OC#CF>>NO/C(F)=[C-]\[O+]=C\O  37.8  20.6
CC(=O)C1=C2[C@@H]1[C@@H]2F>>CC1=[O+][C-]2C1=CC2F  61.6  51.0
NCC1CO1>>[O-]C1C[NH2+]C1  68.9  36.5
C/C=C/NCC>>[CH2-]/[NH+]=C\C(C)C  78.6  29.9